Calculated reactions (electronic energies, gas phase; reactants and products apart)

reactant: C/[CH:3]=[C:4](/Cl)N1NS1.OCC(=[NH:1])[OH:2]
product: C[C@@H:3]([NH:1]C(CO)=[O:2])[C@H:4](Cl)N1NS1
bonds: broken O2-H5; formed N1-C3, H5-C4
barrier: 32.0 ± 0.8 kcal/mol
reaction energy: -37.3 ± 0.9 kcal/mol

reactant: C1N[C:1]2=[PH:2]3N[C:3]123.CC(O)/[CH:4]=C/[SH:5]
product: C[C@H](O)[C@@H:4](C=[S:5])[C@@:3]12CN[C@@H:1]1[PH:2]N2
bonds: broken P2-C3, S5-H6; formed C1-H6, C3-C4
barrier: 8.3 ± 0.8 kcal/mol
reaction energy: -56.6 ± 0.8 kcal/mol

reactant: C1N[C:1]2=[PH:2]3N[C:3]123.CC(/C=C/S)[OH:4]
product: C[C@@H](/C=C/S)[O:4][C@:1]12NC[C@H:3]1N[PH:2]2
bonds: broken P2-C3, O4-H5; formed C1-O4, C3-H5
barrier: 38.0 ± 0.8 kcal/mol
reaction energy: -49.0 ± 0.9 kcal/mol

reactant: C=C(Br)[C@@H:1](C=N)[C@@:2](C)(OC)[F:3]
product: C=C(Br)/[C:1](C=N)=[C:2](/C)OC.[FH:3]
bonds: broken C1-H4, C2-F3; formed F3-H4
barrier: 52.6 ± 0.8 kcal/mol
reaction energy: 15.0 ± 0.8 kcal/mol

reactant: CO[C@@:3](F)([C@H:2](C=N)C(Br)=[CH2:1])[CH3:4]
product: CO[C:3](F)=[CH2:4].N=C/[CH:2]=C(/Br)[CH3:1]
bonds: broken C2-C3, C4-H5; formed C1-H5
barrier: 61.5 ± 0.8 kcal/mol
reaction energy: 21.3 ± 0.8 kcal/mol

reactant: C=[C:1]([Br:2])[C@@H:3](C=N)[C@](C)(F)OC
product: C=[C:1]=[C:3](C=N)C(C)(F)OC.[BrH:2]
bonds: broken C1-Br2, C3-H4; formed Br2-H4
barrier: 65.3 ± 0.8 kcal/mol
reaction energy: 28.1 ± 0.8 kcal/mol

reactant: CO[C@@](C)(F)[C@H](C=N)[C:2](=[CH2:1])[Br:3]
product: CO[C@@](C)(F)[C@H](C=N)[C:2]#[CH:1].[BrH:3]
bonds: broken C1-H4, C2-Br3; formed Br3-H4
barrier: 65.5 ± 0.8 kcal/mol
reaction energy: 30.0 ± 0.8 kcal/mol

reactant: C=C(Br)[C@@H](C=N)[C@:1](C)([F:2])[O:3][CH3:4]
product: C=C(Br)C(C=N)[C:1](C)=[O:3].[F:2][CH3:4]
bonds: broken C1-F2, O3-C4; formed F2-C4
barrier: 80.3 ± 0.8 kcal/mol
reaction energy: 10.3 ± 0.8 kcal/mol

reactant: C1SN2[CH2:3][N:2]=[C:1](S1)[S:4]2
product: C(S[N+](=[CH2:3])[S-:4])S[C:1]#[N:2]
bonds: broken C1-S4, N2-C3
barrier: 22.2 ± 0.6 kcal/mol
reaction energy: -7.9 ± 0.6 kcal/mol

reactant: C1N=C2SC[S:2][N:1]1[S:3]2
product: C1N=C2SC[S:2](=[N:1]1)[S:3]2
bonds: broken N1-S3; formed S2-S3
barrier: 25.8 ± 2.1 kcal/mol
reaction energy: 5.4 ± 0.6 kcal/mol

reactant: C1S[C:1]2=N[CH2:2][N:3](S1)S2
product: C1S[C:1]2(N=[CH2:2])S[N:3]2S1
bonds: broken C2-N3; formed C1-N3
barrier: 34.6 ± 0.6 kcal/mol
reaction energy: -12.6 ± 0.6 kcal/mol